Calculated reaction energies (gas phase, no zero-point energy; products apart; ±0.6 kcal/mol)

CNC(O)=C=NC(C)O

| product | reaction energy (kcal/mol) |
|---|---|
| CC=O.CNC(O)C#N | -15 |
| C=CO.CNC(O)C#N | -5 |
| C/N=C(O)/C=N/C(C)O | -26 |
| CN[C@](O)(C#N)[C@H](C)O | -33 |
| C/N=C(O)/C=N\C(C)O | -23 |
| CN=C=C=NC(C)O.O | 22 |
| C/C(=N/C(C)O)C(=N)O | -36 |